Calculated reactions and barriers (electronic energies, gas phase; products apart; closed-shell steps only; ±0.6 kcal/mol)

C=C=[C:1]([OH:2])[N:3](C)/C(O)=[N:4]/N → C/[N:3]=C(\O)[NH:4]N.C=C=[C:1]=[O:2] (fragmentation): broken C1–N3, O2–H5; formed N4–H5; activation energy 20.4 kcal/mol; reaction energy +23.2 kcal/mol

C=[C:1]=C(N(C)/C(O)=N/N)[OH:2] → C=[CH:1]C(N(C)/C(O)=N/N)=[O:2] ([1,3] hydrogen shift): broken O2–H3; formed C1–H3; activation energy 39.0 kcal/mol; reaction energy -32.6 kcal/mol

C=C=[C:1]([OH:2])[N:3](C)/C(O)=N/N → C=C=[C:1]=[O:2].C[NH:3]/C(O)=N/N (fragmentation): broken C1–N3, O2–H4; formed N3–H4; activation energy 46.7 kcal/mol; reaction energy +16.3 kcal/mol

C=C=C(O)[N:1](C)/C(=N/N)[OH:2] → C=C=C(O)[NH+:1](C)/C(=N/N)[O-:2] ([1,3] hydrogen shift): broken O2–H3; formed N1–H3; activation energy 48.2 kcal/mol; reaction energy +17.4 kcal/mol

---

CC(O)(N=N)/[N:2]=N/[CH3:1] → CC(O)(N=N)[NH:2]N=[CH2:1] ([1,3] hydrogen shift): broken C1–H3; formed N2–H3; activation energy 68.1 kcal/mol; reaction energy -0.7 kcal/mol

C/N=N/[C:1](C)([OH:2])[N:3]=N → C/N=N/[C:1](C)=[O:2].N=[NH:3] (fragmentation): broken C1–N3, O2–H4; formed N3–H4; activation energy 86.6 kcal/mol; reaction energy +15.5 kcal/mol

---

CC/[CH:1]=C1\CS[CH2:2]C=N1 → CC[CH2:1]C1=NC=[CH:2]SC1 ([1,5] hydrogen shift): broken C2–H3; formed C1–H3; activation energy 53.8 kcal/mol; reaction energy -6.8 kcal/mol

CC/[CH:1]=C1\CSC[CH:2]=N1 → CC[C@@H:1]1C2=N[C@@H:2]1CSC2 (ring closure (ring of 4)): formed C1–C2; activation energy 56.5 kcal/mol; reaction energy +39.4 kcal/mol

C[CH2:1]/C=C1/N=CC[S:3][CH2:2]1 → C/[CH:1]=C\C(/N=C\C[SH:3])=[CH2:2] (rearrangement): broken C1–H4, C2–S3; formed S3–H4; activation energy 69.7 kcal/mol; reaction energy +18.2 kcal/mol

C[CH2:1]/C=C1\CSC[CH:2]=N1 → C/[CH:1]=C\C1=N[CH2:2]CSC1 ([1,5] hydrogen shift): broken C1–H3; formed C2–H3; activation energy 91.3 kcal/mol; reaction energy +1.1 kcal/mol

---

CC/[N:1]=C(/C)[NH:2][O:3][CH2:4]C → CC[NH:1]C(C)=[NH:2].C[CH:4]=[O:3] (loss of acetaldehyde): broken N2–O3, C4–H5; formed N1–H5; activation energy 40.6 kcal/mol; reaction energy -35.4 kcal/mol

CCON/C(=[N:1]\CC)[CH3:2] → CCONC([NH:1]CC)=[CH2:2] ([1,3] hydrogen shift): broken C2–H3; formed N1–H3; activation energy 60.0 kcal/mol; reaction energy +5.0 kcal/mol

CCON/C(C)=[N:3]\[CH2:2][CH3:1] → CCONC(C)=[NH:3].[CH2:1]=[CH2:2] (loss of ethylene): broken C1–H4, C2–N3; formed N3–H4; activation energy 69.9 kcal/mol; reaction energy +18.8 kcal/mol

CC/N=[C:1](/[CH3:2])[NH:3]OCC → CCN=[C:1]=[CH2:2].CCO[NH2:3] (fragmentation): broken C1–N3, C2–H4; formed N3–H4; activation energy 77.7 kcal/mol; reaction energy +34.0 kcal/mol